Calculated start, saddle point and product (gas phase, no zero-point energy; ±0.6 kcal/mol)

C/C=C1\CNC(=S)C1CBr → C/C=C1\CNC(S)=C1CBr ([1,3] hydrogen shift)

Reactant (Å):
C -2.05 1.80 0.45
C -0.85 0.97 0.80
C -0.06 0.36 -0.08
C -0.27 0.34 -1.58
N 0.53 -0.80 -1.98
C 1.31 -1.34 -1.04
S 2.30 -2.64 -1.23
C 1.15 -0.50 0.23
C 1.10 -1.36 1.47
Br 1.52 -0.35 3.08
H -2.29 1.76 -0.61
H -1.88 2.84 0.72
H -2.92 1.47 1.02
H -0.60 0.90 1.85
H -1.32 0.18 -1.85
H 0.08 1.25 -2.06
H 0.55 -1.18 -2.91
H 2.05 0.13 0.28
H 1.84 -2.15 1.41
H 0.11 -1.78 1.62

Transition state (Å), 58.5 kcal/mol above it:
C -1.98 1.99 0.40
C -0.95 0.97 0.80
C -0.24 0.23 -0.06
C -0.35 0.27 -1.58
N 0.56 -0.80 -2.00
C 1.21 -1.34 -0.96
S 2.67 -2.26 -1.07
C 0.75 -0.79 0.26
C 0.91 -1.44 1.58
Br 1.83 -0.29 2.89
H -2.20 1.94 -0.67
H -1.63 3.00 0.63
H -2.91 1.84 0.94
H -0.75 0.86 1.85
H -1.36 0.07 -1.93
H -0.02 1.23 -1.99
H 1.02 -0.77 -2.90
H 2.28 -0.82 -0.14
H 1.51 -2.33 1.51
H -0.06 -1.65 2.03

Product (Å), at +11.2 kcal/mol:
C -2.37 1.69 0.27
C -1.28 0.78 0.73
C -0.40 0.19 -0.08
C -0.34 0.32 -1.59
N 0.73 -0.61 -2.00
C 1.34 -1.07 -0.84
S 2.78 -2.05 -1.02
C 0.69 -0.71 0.29
C 1.02 -1.17 1.64
Br 2.37 -0.01 2.52
H -2.42 1.75 -0.82
H -2.23 2.70 0.65
H -3.35 1.35 0.62
H -1.20 0.61 1.80
H -1.29 0.04 -2.06
H -0.10 1.34 -1.89
H 1.36 -0.27 -2.71
H 3.34 -1.65 0.12
H 1.47 -2.16 1.65
H 0.17 -1.14 2.31

Changing bonds at start, saddle and product (Å; atoms numbered as listed): C8–H18 1.10, 1.57, 2.81; S7–H18 3.16, 1.76, 1.34


N#CN(N)C1=CC1 → C=C[C]N(N)C#N (ring opening)

Reactant (Å):
N 2.56 -0.32 1.81
C 1.76 -0.25 0.98
N 0.86 -0.19 -0.01
N 1.29 -0.20 -1.35
C -0.46 0.09 0.26
C -1.40 0.30 1.12
C -1.79 0.26 -0.36
H 1.96 0.55 -1.48
H 1.75 -1.08 -1.54
H -1.75 0.40 2.13
H -2.01 1.19 -0.88
H -2.31 -0.61 -0.75

Transition state (Å), 36.2 kcal/mol above it:
N 2.87 -1.04 1.33
C 1.94 -0.56 0.84
N 0.91 0.02 0.19
N 1.11 0.40 -1.17
C -0.26 0.17 0.81
C -1.54 0.51 0.93
C -1.86 -0.07 -0.32
H 1.88 1.05 -1.19
H 1.39 -0.43 -1.68
H -2.11 0.72 1.82
H -1.45 0.36 -1.22
H -2.42 -0.99 -0.40

Product (Å), at +7.4 kcal/mol:
N 3.29 -0.25 1.23
C 2.19 -0.10 0.90
N 0.93 0.12 0.41
N 0.90 0.68 -0.92
C -0.09 -0.15 1.20
C -1.42 0.03 0.65
C -1.87 -0.52 -0.49
H 1.58 1.43 -0.93
H 1.23 -0.04 -1.55
H -2.13 0.48 1.34
H -1.22 -1.04 -1.17
H -2.93 -0.52 -0.72

Bond lengths, start to saddle to product (Å; atoms in order): C5–C7 1.48, 1.97, 2.48


NCCCC(S)CF → C=C(S)CCCN.F (loss of hydrogen fluoride)

Reactant (Å):
N -2.61 1.69 -0.42
C -1.96 0.69 0.42
C -0.53 0.47 -0.03
C 0.20 -0.52 0.86
C 1.62 -0.88 0.42
S 2.78 0.52 0.41
C 1.68 -1.57 -0.93
F 0.84 -2.67 -0.93
H -2.19 2.60 -0.26
H -3.59 1.79 -0.17
H -1.97 0.94 1.49
H -2.52 -0.25 0.32
H -0.55 0.13 -1.07
H -0.01 1.43 -0.02
H -0.37 -1.45 0.91
H 0.25 -0.12 1.88
H 2.05 -1.55 1.16
H 2.19 1.21 -0.58
H 1.35 -0.90 -1.73
H 2.69 -1.91 -1.14

Transition state (Å), 63.8 kcal/mol above it:
N -2.53 2.07 -0.41
C -1.96 0.99 0.39
C -0.57 0.65 -0.11
C 0.05 -0.50 0.67
C 1.45 -0.86 0.19
S 2.78 0.29 0.53
C 1.60 -1.74 -0.89
F 2.03 -3.21 0.23
H -2.00 2.92 -0.27
H -3.48 2.27 -0.11
H -1.90 1.23 1.46
H -2.61 0.12 0.29
H -0.64 0.39 -1.17
H 0.06 1.53 -0.04
H -0.58 -1.39 0.58
H 0.10 -0.25 1.73
H 1.81 -2.03 0.69
H 2.46 1.21 -0.39
H 0.75 -2.25 -1.32
H 2.53 -1.79 -1.44

Product (Å), at +5.5 kcal/mol:
N -2.47 2.23 -0.68
C -1.93 1.09 0.06
C -0.53 0.78 -0.41
C 0.06 -0.43 0.31
C 1.43 -0.80 -0.17
S 2.74 0.35 0.11
C 1.69 -1.93 -0.85
F 1.62 -2.91 2.10
H -1.94 3.06 -0.46
H -3.43 2.42 -0.40
H -1.92 1.24 1.15
H -2.58 0.23 -0.13
H -0.55 0.60 -1.49
H 0.11 1.65 -0.26
H -0.59 -1.29 0.17
H 0.10 -0.24 1.39
H 1.74 -2.54 1.26
H 2.21 0.92 1.19
H 0.88 -2.60 -1.11
H 2.69 -2.17 -1.19

Changing bonds at start, saddle and product (Å; atoms numbered as listed): C5–H17 1.09, 1.32, 2.27; C7–F8 1.39, 1.90, 3.11; F8–H17 2.66, 1.29, 0.93